Isomers, calculated energies in kcal/mol (gas phase, no zero-point energy; best shapes found; from a machine-learned potential, ±0.6 kcal/mol)

| isomer | energy |
|---|---|
| C=C/C(Cl)=C/CC(C)=N | 0 |
| C=C/C(Cl)=C\CC(C)=N | 2 |
| C=C1[C@@H](Cl)[C@@H]1CC(C)=N | 24 |
| C#C/C(Cl)=C/C(C)(C)N | 26 |
| C=C=C(Cl)[C@H]1C[C@@]1(C)N | 30 |